Isomers by computed energy, kJ/mol (electronic energies, gas phase; best shapes found; from a machine-learned potential, ±3 kJ/mol)

| isomer | energy |
|---|---|
| CC1=C[C@@H](C)[C@@H](C)CN1 | 0 |
| CC(=N)/C=C(/C)C(C)C | 53 |
| CC1=CC(C)[C-](C)C[NH2+]1 | 324 |

| isomer | energy |
|---|---|
| C=C(C)CC(Cl)CCC(N)=O | 0 |
| CC(C)=CC(Cl)CCC(=N)O | 41 |
| C=C(C)[C@@H]1[C@H](Cl)CC[C@]1(N)O | 47 |